Calculated reactions (gas phase, no zero-point energy; relative to separate molecules; machine-learned potential)

CCC(C)(C)S/C(C)=C/O
→ CC(=S)CO.CC=C(C)C: barrier 48.9 ± 0.7 kcal/mol
→ C=C(C)CC.CC(=S)CO: barrier 49.2 ± 0.7 kcal/mol
→ C/C(S)=C\O.CC=C(C)C: barrier 67.3 ± 2.1 kcal/mol
→ C.CCC(C)(C)[S+]=C=C[O-]: barrier 77.7 ± 0.7 kcal/mol
→ CC1(C)CCC(C)(CO)S1: barrier 101.3 ± 0.8 kcal/mol
→ C[C@H]1SC(C)(C)CC[C@@H]1O: barrier 104.8 ± 0.7 kcal/mol
→ C=C(C)S/C(C)=C/O.CC: barrier 117.0 ± 0.7 kcal/mol

* * *

CO[C@H]1CN[C@H](C=S)S1
→ COC(S)C/N=C/C=S: barrier 44.9 ± 2.1 kcal/mol
→ COC(C=N)S/C=C\S: barrier 59.7 ± 0.6 kcal/mol
→ COC1CN/C(=C/S)S1: barrier 62.0 ± 0.6 kcal/mol
→ CO[C@H]1C[NH2+][C@H]([C-]=S)S1: barrier 63.0 ± 0.6 kcal/mol
→ CO/C=C\NC(S)C=S: barrier 67.6 ± 0.7 kcal/mol

* * *

C=C(C)CC(C)=C(O)O
→ C=C(C)CC(C)=C=O.O: barrier 46.9 ± 0.4 kcal/mol
→ C=C(C)C(=O)O.C=CC: barrier 52.9 ± 0.4 kcal/mol
→ C#CC.C=C(C)C(O)O: barrier 78.2 ± 0.4 kcal/mol

* * *

C=C1CC[SiH2]1.ONC/C=C\Br
→ ON/C=C/[C@H](Br)C[C@H]1CC[SiH2]1: barrier 31.4 ± 0.8 kcal/mol
→ C[C@]1([C@@H](Br)/C=C/NO)CC[SiH2]1: barrier 34.4 ± 0.8 kcal/mol
→ CC1(N(O)C/C=C\Br)CC[SiH2]1: barrier 51.8 ± 0.8 kcal/mol

* * *

C=COC(Cl)/C=C/CC
→ CCC(/C=C/Cl)CC=O: barrier 33.1 ± 0.6 kcal/mol
→ C=C=O.CCC/C=C/Cl: barrier 51.1 ± 0.6 kcal/mol
→ CC=O.CCC=C=CCl: barrier 61.2 ± 0.6 kcal/mol
→ CCC1C=C(Cl)OCC1: barrier 70.2 ± 0.6 kcal/mol

* * *

C=C(/C=C/CC)/C(Cl)=N\C
→ C=N/C(Cl)=C(C)/C=C/CC: barrier 41.5 ± 0.7 kcal/mol
→ C=C1[C@H](/C=C\C)[C@]1(Cl)NC: barrier 67.7 ± 0.7 kcal/mol

* * *

CC(=O)NC1=C[C@H]2C=CC[C@@H]1C2
→ C=C[C@H]1[C@H]2CC=C(NC(C)=O)[C@@H]12: barrier 45.8 ± 0.8 kcal/mol
→ CC(=O)/N=C1\[C@@H]2CC[C@H]3[C@@H](C2)[C@@H]13: barrier 56.4 ± 0.8 kcal/mol
→ CC(=O)/N=C1/[C@@H]2CC[C@H]3[C@@H](C2)[C@@H]13: barrier 60.2 ± 0.9 kcal/mol
→ CC(=O)/N=C1/C[C@H]2C=CC[C@@H]1C2: barrier 72.8 ± 0.8 kcal/mol
→ C[C@@H]1N=C2[C@@H]3CC=C[C@@H](C3)[C@H]2O1: barrier 83.1 ± 0.8 kcal/mol
→ C.O=C=NC1=C[C@H]2C=CC[C@@H]1C2: barrier 84.9 ± 0.8 kcal/mol

* * *

BrC1=C[C@H]2C=CC[C@@H]1C2
→ C=C[C@H]1[C@H]2CC=C(Br)[C@@H]12: barrier 45.6 ± 0.6 kcal/mol
→ Br[C@@H]1[C@H]2[C@H]3C=C[C@@H]1C[C@H]32: barrier 57.2 ± 0.7 kcal/mol
→ Br[C@@]12C[C@@]13C=CC[C@@H]2C3: barrier 95.7 ± 2.1 kcal/mol

* * *

FC(F)(F)C1=C[C@H]2C=CC[C@@H]1C2
→ C=C[C@H]1[C@H]2CC=C(C(F)(F)F)[C@@H]12: barrier 45.6 ± 0.8 kcal/mol
→ FC(F)(F)[C@@H]1[C@H]2[C@H]3C=C[C@@H]1C[C@H]32: barrier 53.3 ± 0.8 kcal/mol
→ FC(F)(F)[C@@]12C=CC=CC[C@@H]1C2: barrier 65.6 ± 2.2 kcal/mol
→ FC(F)(F)C1=CCC=C[C@H]2C[C@@H]12: barrier 74.9 ± 2.2 kcal/mol
→ FC(F)(F)[C@@]12C[C@H]3C=CC[C@@H]1[C@H]32: barrier 88.4 ± 2.2 kcal/mol

* * *

C1=C[C@H]2C=C[C@@H](C1)C2
→ C=C[C@H]1[C@H]2C=CC[C@@H]12: barrier 45.4 ± 0.3 kcal/mol
→ C1=C[C@@H]2[C@@H]3C[C@H]1C[C@H]23: barrier 52.3 ± 0.3 kcal/mol
→ C=CC1C=CC=CC1: barrier 80.4 ± 2.0 kcal/mol

* * *

ClC1=C[C@H]2C=CC[C@@H]1C2
→ C=C[C@H]1[C@H]2CC=C(Cl)[C@@H]12: barrier 45.7 ± 0.6 kcal/mol
→ Cl[C@@H]1[C@H]2[C@H]3C=C[C@@H]1C[C@H]32: barrier 58.7 ± 0.6 kcal/mol
→ Cl[C@@]12C=CC=CC[C@@H]1C2: barrier 65.3 ± 2.1 kcal/mol
→ Cl[C@@]12C[C@H]3C=CC[C@@H]1[C@H]32: barrier 88.1 ± 2.1 kcal/mol